Calculated start, saddle point and product (gas phase, no zero-point energy; from a machine-learned potential, ±0.02 eV)

O=C(C[SiH3])OO.[Cl-] → O=C([O-])C[SiH3].OCl (substitution at oxygen)

13
reactant, positions in Å
C -0.852 0.519 -0.076
C 0.419 -0.270 -0.301
O 1.376 0.166 -0.895
O 0.290 -1.473 0.239
O 1.474 -2.265 0.027
Si -0.520 2.338 -0.364
H -1.245 0.327 0.921
H -1.606 0.164 -0.781
H 1.207 -3.075 0.584
H -0.207 2.629 -1.773
H -1.754 3.088 -0.023
H 0.560 2.833 0.507
Cl 0.726 -4.600 1.623

13
transition state, 0.91 eV above the reactant
C -1.105 0.568 -0.029
C 0.110 -0.355 -0.115
O 1.118 0.032 -0.682
O -0.111 -1.495 0.460
O 1.316 -2.517 0.326
Si -0.528 2.311 -0.381
H -1.598 0.475 0.939
H -1.830 0.252 -0.783
H 0.885 -3.184 0.875
H -0.128 2.508 -1.784
H -1.664 3.242 -0.132
H 0.561 2.719 0.525
Cl 2.841 -4.175 0.468

13
product, -0.57 eV relative to the reactant
C -1.110 0.465 0.134
C 0.189 -0.320 -0.094
O 1.123 0.341 -0.591
O 0.190 -1.538 0.236
O 2.285 -2.926 -0.090
Si -0.720 2.248 -0.239
H -1.476 0.309 1.151
H -1.882 0.076 -0.535
H 1.456 -2.322 0.028
H -0.422 2.510 -1.660
H -1.935 3.077 0.051
H 0.336 2.812 0.624
Cl 1.839 -4.352 0.675

Changing bonds at start, saddle and product (Å; atoms numbered as listed): O4–O5 1.44, 1.76, 2.53; O5–Cl13 2.93, 2.26, 1.68